[4+2] cycloaddition, calculated reaction energy (gas phase, no zero-point energy; relative to separate molecules; ±0.8 kcal/mol)

(reaction energy; kcal/mol)
C#C/C(F)=C\N.C=C(N)C=C=N>>C#C[C@@]1(F)C(=N)C=C(N)C[C@H]1N  -54
B/N=N/CN=C=O.C#CC(O)=S>>BN=NC/N=C1/C=C=C(O)SO1  27
C=C1CC1=S.CC(=O)C(=O)F>>CC1(C(=O)F)CC2=C(C2)SO1  -7
C=CC(=C)Br.N=C(N)CF>>NC1(CF)CC=C(Br)CN1  -26
C=C(C)C(N)=O.CCC(F)C=O>>CC[C@@H](F)[C@@H]1OCC(C)=C(N)O1  -2
C=C1CC1=S.CC(=O)C(=O)F>>CC1(C(=O)F)OCC2=C(C2)S1  -10
C=CC(=C)Br.N=C(N)CF>>NC1(CF)CC(Br)=CCN1  -23
C=C1CC1=S.CC(=O)C(=O)F>>CC(=O)C1(F)OCC2=C(C2)S1  0
C#CCCCl.C1=CN=CCC1>>ClCCC1=C[C@@H]2CC[C@H]1C=N2  -53
PC1=CCC=C1.S=C1ON2SC12>>PC1=C[C@@H]2C[C@H]1[C@@]1(ON3S[C@@H]31)S2  -24
C=C/C(C)=C/Cl.N=C(N)CCS>>CC1=CCN[C@@](N)(CCS)[C@H]1Cl  -22
C/N=N/C=O.NC#CC(=O)S>>C/N=N/C1OC(N)=C=C(S)O1  0